Loss of hydrogen chloride: 12 computed examples (electronic energies, gas phase; products apart; closed-shell steps only; machine-learned potential)

barrier, reaction energy in kJ/mol
- CCNC(Cl)(Cl)NN → CCN/C(Cl)=N/N.Cl: 210 ± 2, 16 ± 2
- N/C=C1\NCC(Cl)O1 → Cl.N/C=C1\NC=CO1: 203 ± 2, 71 ± 2
- C#CC(N)(Cl)OC → C#CC(=N)OC.Cl: 76 ± 2, 16 ± 2
- C=C(P)/C(C)=C(\Cl)C(Cl)CN → C=C(P)C(C)=C=C(Cl)CN.Cl: 303 ± 3, 101 ± 3
- CC[C@H]1[C@H](C)NC[C@@H]1Cl → CCC1=CCNC1C.Cl: 217 ± 3, 75 ± 3
- OC(Cl)=C=S → Cl.O=C=C=S: 228 ± 9, 74 ± 9
- CPC#CC(O)Cl → CP=C=C=CO.Cl: 183 ± 2, 70 ± 2
- CC(F)(CCCl)ON → C=CC(C)(F)ON.Cl: 262 ± 2, 88 ± 2
- OC(O)(Cl)C1CN1 → Cl.O=C(O)C1CN1: 84 ± 2, -17 ± 2
- OC(Cl)OCCCCS → Cl.O=COCCCCS: 71 ± 3, -20 ± 3
- CO[C@@H](C)[C@H](O)CCl → COC(C)CC=O.Cl: 264 ± 2, 42 ± 2
- C[C@@](Cl)(OC#N)[C@]1(C)NO1 → C=C(OC#N)C1(C)NO1.Cl: 284 ± 3, 97 ± 3